Retro-[2+2] cycloaddition: 12 computed examples (gas phase, no zero-point energy; products apart; closed-shell steps only)

reaction energy, barrier in kcal/mol
- C#CC1=CS[C@@H](C)[C@@H]2N=N[C@H]12 → C#CC1=CSC(C)C=C1.N#N: -60 ± 1, 23 ± 2
- C=C(C)C1OCO1 → C=C(C)C=O.C=O: -5 ± 1, 36 ± 1
- CCC(F)(S)C1OCO1 → C=O.CCC(F)(S)C=O: 3 ± 1, 44 ± 1
- C[C@@H](CN)[C@@H]1CCP1O → C=CC(C)CN.C=PO: 28 ± 1, 60 ± 1
- C[C@@H]1O[C@](C)(Br)[C@@]1(C)F → C/C=C(\C)F.CC(=O)Br: 3 ± 1, 61 ± 1
- C[C@@H](CN)[C@@H]1CCP1O → C=C.CC(/C=P\O)CN: 28 ± 1, 61 ± 1
- C=C1OCC1(S)C(=N)N → C=C(S)C(=N)N.C=C=O: 5 ± 1, 63 ± 1
- C[C@@H]1CN(CF)[C@H]1C → C/C=C/C.C=NCF: 16 ± 1, 64 ± 2
- O=C=NC1=NC(O)C1 → C=CO.N#CN=C=O: 14 ± 1, 66 ± 1
- C/C=C(/O)CC1CCO1 → C/C=C(/O)CC=O.C=C: 9 ± 1, 67 ± 1
- CC1CCP1C=O → C/C=P\C=O.C=C: 34 ± 1, 70 ± 2
- C=C1OCC1(S)C(=N)N → C=C=C(S)C(=N)N.C=O: 26 ± 1, 74 ± 1